Calculated reactions (electronic energies, gas phase; closed-shell steps only)

reaction, barrier (kJ/mol)
C=C=NC(F)C#CCN>>C=CN1C(=C=CN)C1F  224 ± 3
C=C=NC(F)C#CCN>>C#CN1/C(=C/CN)C1F  241 ± 3
C=C=NC(F)C#CCN>>C#C/N=C/C#CCN.F  275 ± 3
C=C=NC(F)C#CCN>>C=C=N.NC=C=C=CF  278 ± 3
C=C=NC(F)C#CCN>>C#CC(F)N=C=C.C=N  323 ± 3
CC1(C=N)CC1=O>>CC1=CNC(=O)C1  92 ± 2
CC1(C=N)CC1=O>>C/C(C=C=O)=C/N  126 ± 2
CC1(C=N)CC1=O>>C=C(O)C(C)=C=N  192 ± 2
C=C(N)N(C=N)CC>>C#N.CC/N=C(/C)N  166 ± 2
C=C(N)N(C=N)CC>>C#N.C=C([NH3+])[N-]CC  219 ± 2
C=C(N)N(C=N)CC>>CCN(C=N)C(C)=N  239 ± 2
C=C(N)N(C=N)CC>>C=C([NH-])[NH+](C=N)CC  247 ± 2
C=C(N)N(C=N)CC>>C=C.C=C(N)/N=C/N  287 ± 2
C=C(N)N(C=N)CC>>C=C.C=C(N)/N=C\N  290 ± 2
C=C(C#COC)CC>>CCC(C)=C=C1CO1  319 ± 1
C=C(C#COC)CC>>COC#CC1(C)CC1  332 ± 8
C=C1C[C@@H](C)C[C@@H]1Br>>Br.C=C1C=CC(C)C1  195 ± 2
C=C1C[C@@H](C)C[C@@H]1Br>>C=C1C[C@@H](C)[C@H](Br)C1  265 ± 2
C=C1C[C@@H](C)C[C@@H]1Br>>C=CCC(Br)C(=C)C  285 ± 2
C=C1C[C@@H](C)C[C@@H]1Br>>C=C(C)C(Br)/C=C/C  354 ± 9
C=C1C[C@@H](C)C[C@@H]1Br>>C=C(C)C/C(C)=C/Br  357 ± 9
CN/N=N/P(F)COC>>C/N=N/NP(F)COC  147 ± 3